Easiest reactions found, calculated (electronic energies, gas phase; products apart; from a machine-learned potential, ±0.6 kcal/mol)

{"reactant": "C[C@H]1C[C@@]1(C#N)C(=O)Cl", "reactions_kcal_mol": [{"product": "CC1CC(C#N)=C(Cl)O1", "barrier": 47, "reaction_energy": -2, "type": "[1,3] shift of a group"}, {"product": "C=C(C#N)C(C)Cl.[C-]#[O+]", "barrier": 76, "reaction_energy": 3, "type": "loss of carbon monoxide"}, {"product": "C[C@H]1C[C@]1(Cl)C#N.[C-]#[O+]", "barrier": 92, "reaction_energy": 15, "type": "loss of carbon monoxide"}]}